Calculated reactions (gas phase, no zero-point energy; machine-learned potential, ±0.6 kcal/mol)

Start: C/C=C(/C)COC(=O)F

| product | barrier (kcal/mol) | kind |
|---|---|---|
| C=C(C)C(C)OC(=O)F | 37.2 | [3,3] sigmatropic shift |
| C=CC(=C)C.O=C(O)F | 54.2 |  |
| C[C@@H]1C[C@]1(C)OC(=O)F | 57.5 |  |
| C[C@@H]1C(=O)OC[C@@]1(C)F | 60.9 |  |
| C[C@@H]1O[C@]2(F)OC[C@]12C | 72.3 |  |
| C=C[C@@]1(C)CO[C@H](F)O1 | 74.9 |  |
| C=C1CO[C@@H](F)O[C@H]1C | 82.4 |  |